Computed reactions, easiest found (gas phase, electronic energies; relative to separate molecules; machine-learned potential, ±0.8 kcal/mol)

# NC(=S)/C=C/Cl.O/C=C1\CO1

| product | barrier (kcal/mol) | reaction energy (kcal/mol) |
|---|---|---|
| N/C(S)=C/[C@@H](Cl)[C@@]1(C=O)CO1 | 13.0 | -31.8 |
| NC1=C[C@@H](Cl)[C@@]2(CO2)[C@@H](O)S1 | 16.1 | -44.3 |
| NC(=S)[C@@H](CCl)[C@]1(C=O)CO1 | 21.2 | -49.8 |